Calculated reactions, lowest barriers found (gas phase, no zero-point energy; relative to separate molecules; products apart, ions in contact; closed-shell steps only)

CC1=C2C(=O)NCOC12
→ C=C1C2=C(O)NCOC12: ΔE = +20.2 ± 0.6 kcal/mol, barrier 44.1 ± 0.7 kcal/mol
→ CC1C=C1C(=O)NC=O: ΔE = -12.2 ± 0.6 kcal/mol, barrier 45.7 ± 0.6 kcal/mol
→ CC1=C2C(O)=NCOC12: ΔE = +11.2 ± 0.6 kcal/mol, barrier 48.1 ± 0.6 kcal/mol
→ CC1=CC1C(=O)NC=O: ΔE = -19.8 ± 0.6 kcal/mol, barrier 51.6 ± 0.7 kcal/mol
→ C=C1C(=C=O)C1OCN: ΔE = +21.4 ± 0.6 kcal/mol, barrier 63.4 ± 0.7 kcal/mol
→ C=NC(=O)C1=C(C)C1O: ΔE = +9.9 ± 0.6 kcal/mol, barrier 65.9 ± 0.6 kcal/mol
→ CC1=C(C=O)C1OC=N: ΔE = +8.7 ± 0.6 kcal/mol, barrier 83.4 ± 0.6 kcal/mol

* * *

CCC(N)NN
→ CC/C=N/N.N: ΔE = +6.5 ± 0.4 kcal/mol, barrier 56.2 ± 0.4 kcal/mol
→ CCC([NH3+])[N-]N: ΔE = +60.7 ± 0.4 kcal/mol, barrier 61.7 ± 0.4 kcal/mol
→ C/C=C\NN.N: ΔE = +16.6 ± 0.4 kcal/mol, barrier 78.5 ± 0.4 kcal/mol

* * *

C=C(N)N(O)C(CC)NO
→ C/C(N)=N/O.C/C=C\NO: ΔE = +1.3 ± 0.7 kcal/mol, barrier 48.0 ± 0.8 kcal/mol
→ CCC(/N=C(/N)CO)NO: ΔE = -43.2 ± 0.7 kcal/mol, barrier 50.6 ± 2.1 kcal/mol
→ C=C(N)[N-]O.CC/C=[NH+]/O: ΔE = +46.6 ± 2.1 kcal/mol, barrier 50.9 ± 2.1 kcal/mol
→ CCC(NO)N(O)C(C)=N: ΔE = -8.8 ± 0.7 kcal/mol, barrier 57.0 ± 0.7 kcal/mol
→ C[C@@H]1C[C@H](N)N(O)[C@H]1NO: ΔE = -12.7 ± 0.7 kcal/mol, barrier 122.2 ± 0.9 kcal/mol

* * *

C[C@@H]1OC[C@]2(C)C[C@]12Cl
→ C=C1[C@H](C)OC[C@@]1(C)Cl: ΔE = -4.2 ± 0.6 kcal/mol, barrier 53.0 ± 0.7 kcal/mol
→ C[C@]12CO[C@@]1(C)[C@@H](Cl)C2: ΔE = +16.0 ± 0.6 kcal/mol, barrier 110.9 ± 2.1 kcal/mol

* * *

CC1NCCC12CC2
→ C=C[C@@H]1CCN[C@H]1C: ΔE = -6.8 ± 0.6 kcal/mol, barrier 67.8 ± 2.1 kcal/mol
→ C=CC1(CCN)CC1: ΔE = +11.8 ± 0.6 kcal/mol, barrier 67.9 ± 0.6 kcal/mol
→ CC1[NH2+]C[CH-]C12CC2: ΔE = +69.3 ± 0.6 kcal/mol, barrier 75.1 ± 0.6 kcal/mol
→ CCC1=C(C)NCC1: ΔE = -14.7 ± 0.6 kcal/mol, barrier 77.0 ± 2.1 kcal/mol

* * *

CC/N=C1/CCC(=C=O)O1
→ C/C=N/[C@@]12CC[C@]1(C=O)O2: ΔE = +18.1 ± 0.7 kcal/mol, barrier 57.2 ± 0.7 kcal/mol
→ C=C1O/C(=N\CC)CC1=O: ΔE = -19.3 ± 0.7 kcal/mol, barrier 70.9 ± 2.1 kcal/mol
→ CCNC1=CCC(=C=O)O1: ΔE = +9.3 ± 0.7 kcal/mol, barrier 74.0 ± 0.7 kcal/mol
→ C=C.N=C1CCC(=C=O)O1: ΔE = +21.1 ± 0.7 kcal/mol, barrier 75.3 ± 0.8 kcal/mol

* * *

C=CC(C)B1COC1
→ C/C=C\CB1COC1: ΔE = -2.7 ± 0.6 kcal/mol, barrier 7.9 ± 0.6 kcal/mol
→ C[C@@H]1B2COCC[C@@H]21: ΔE = +0.3 ± 0.6 kcal/mol, barrier 36.4 ± 0.6 kcal/mol
→ CC1CCC2[O+]3C[B-]123: ΔE = -16.1 ± 0.6 kcal/mol, barrier 57.4 ± 0.6 kcal/mol

* * *

CCC(C)(C)C(=S)OC
→ C=O.CCC(C)(C)[C]S: ΔE = +75.7 ± 0.6 kcal/mol, barrier 88.5 ± 0.6 kcal/mol

* * *

CCC1=C(C)CS1
→ C=C(C)C(=S)CC: ΔE = -2.0 ± 0.5 kcal/mol, barrier 29.4 ± 0.5 kcal/mol

* * *

C[C@@H]1C[C@]12COCP2
→ C=P[C@]1(CO)C[C@H]1C: ΔE = +8.0 ± 0.6 kcal/mol, barrier 57.3 ± 0.6 kcal/mol
→ CCCC1=PCOC1: ΔE = -10.3 ± 0.6 kcal/mol, barrier 64.9 ± 2.1 kcal/mol
→ CCCC1=COCP1: ΔE = -12.1 ± 0.6 kcal/mol, barrier 69.5 ± 2.1 kcal/mol
→ CC(C)C1=PCOC1: ΔE = -11.2 ± 0.6 kcal/mol, barrier 70.8 ± 2.1 kcal/mol
→ C=CC1(C)COCP1: ΔE = -5.7 ± 0.6 kcal/mol, barrier 77.3 ± 0.6 kcal/mol
→ C=C(PC=O)C(C)C: ΔE = -6.3 ± 0.6 kcal/mol, barrier 80.2 ± 2.1 kcal/mol

* * *

C[C@@H]1O[C@@H](F)C(C)(C)O1
→ C=C(C)[C@H](F)O[C@@H](C)O: ΔE = +14.0 ± 0.6 kcal/mol, barrier 66.7 ± 0.6 kcal/mol
→ C=COC(C)(C)C(O)F: ΔE = +17.7 ± 0.6 kcal/mol, barrier 69.1 ± 0.6 kcal/mol
→ C=COC(F)C(C)(C)O: ΔE = +17.4 ± 0.6 kcal/mol, barrier 70.7 ± 0.6 kcal/mol
→ CC1(C)OC1F.CC=O: ΔE = +36.7 ± 0.6 kcal/mol, barrier 76.7 ± 0.6 kcal/mol

* * *

C/C=C(\F)C#N.COC(F)(Cl)Cl
→ C[C@@H](OC(F)(Cl)Cl)[C@@](C)(F)C#N: ΔE = -25.8 ± 0.8 kcal/mol, barrier 78.6 ± 0.8 kcal/mol
→ CC(COC(F)(Cl)Cl)C(F)=C=N: ΔE = +6.7 ± 0.8 kcal/mol, barrier 87.4 ± 0.8 kcal/mol